Loss of hydrogen sulfide, calculated (electronic energies, gas phase; products apart; closed-shell steps only; machine-learned potential)

barrier, reaction energy in eV
CC[C@H](C)[C@@](C)(Cl)[C@H](N)S | CC[C@H](C)[C@@](C)(Cl)C=N.S | 1.82 ± 0.03 | 0.83 ± 0.03
C=CCOCN(O)S | C=CCOCN=O.S | 2.47 ± 0.09 | 0.59 ± 0.02
CC1=NCCC1(S)S | CC1=NCC=C1S.S | 2.50 ± 0.09 | 0.62 ± 0.02
C/N=C(/O)C(C)(C)S | C=NC(O)=C(C)C.S | 2.64 ± 0.02 | 1.00 ± 0.02
C=C[C@H](C)C[C@@H](S)CSS | C=CC(C)C/C=C/SS.S | 3.00 ± 0.03 | 0.89 ± 0.03
CS[Si]1(S)NCCC=C1S | CS[Si]1=NCCC=C1S.S | 3.22 ± 0.03 | 3.21 ± 0.03